Isomers, calculated energies in eV (gas phase, electronic energies; best shapes found; machine-learned potential, ±0.02 eV)

| isomer | energy |
|---|---|
| CCC(F)/C(C)=N/C | 0.00 |
| C/N=C(\C)CCCF | 0.08 |
| CN[C@@]1(C)CC[C@@H]1F | 0.42 |

| isomer | energy |
|---|---|
| C=C(C)C1=CNC1C | 0.00 |
| C[C@@H]1C[C@H]2N3[C@@H](C)[C@]123 | 1.39 |
| CC1=C2[C@H](C)N[C@@H]2C1 | 1.50 |
| CC1=C2[C@H](C)[NH2+][C@@H]2[CH-]1 | 3.11 |

| isomer | energy |
|---|---|
| CCCN=C=S | 0.00 |
| SC1=NCCC1 | 0.06 |
| CC/C=N/C=S | 0.73 |
| CCC1N=C1S | 1.61 |

| isomer | energy |
|---|---|
| CO[C@@H]1C[C@H](CN)CN=C1C | 0.00 |
| CO[C@@H]1C(C)=NC[C@@H]1CCN | 0.11 |
| C=N/C(C)=C(\CCCN)OC | 0.87 |
| C/N=C(C)\C(=C\CCN)OC | 0.89 |